[1,3] hydrogen shift, calculated barrier (electronic energies, gas phase; closed-shell steps only; from a machine-learned potential, ±0.7 kcal/mol)

(barrier; kcal/mol)
CN(C)CC(N)(O)S(C)(=O)=O | CN(C)CC([NH3+])([O-])S(C)(=O)=O | 35.7
CNC(C(N)=O)C(C)=S | CNC(C(=N)O)C(C)=S | 51.0
CS(=O)CC(N)(O)C(F)(F)F | C[S+](O)[CH-]C(N)(O)C(F)(F)F | 53.0
CCC(F)C(=S)OC | CC/C(F)=C(\S)OC | 66.0
CC[C@@H]1N[C@]1(CF)C(C)=N | C=C(N)[C@@]1(CF)N[C@H]1CC | 71.3
CC(=O)OCC(N)(O)C(N)=O | C=C(O)OCC(N)(O)C(N)=O | 76.3